Isomers, calculated energies in kcal/mol (gas phase, electronic energies; best shapes found; ±0.6 kcal/mol)

[O-]/C(CBr)=C(/O)c1ccc(F)cc1  0
[O-]/C(=C\Br)C(O)c1ccc(F)cc1  0
O=CC([O-])(CBr)c1ccc(F)cc1  7
O=C(CBr)C([O-])c1ccc(F)cc1  9
O=C(CBr)C(O)c1[c-]cc(F)cc1  27
O=C(CBr)C1OC2(F)C=C[C-]1C=C2  75

C/C([O-])=C(\O)c1cccs1  0
C=C([O-])C(O)c1cccs1  2
CC(=O)C([O-])c1cccs1  6
CC([O-])(C=O)c1cccs1  7
CC(=O)C(O)c1[c-]ccs1  23
CC(=O)[C@H]1O[C@@H]2C=CS[C-]21  55

C=C(C)/C=C(\[O-])CO  0
C=C(C)CC(=O)C[O-]  21
C[C@]12COC[C@@]1([O-])C2  30
C=C([CH2-])CC(=O)CO  31
C=C(C)CC(=O)O[CH2-]  45

CC(=O)C(C)(C)C#N  0
CO/C(C)=C(\C)C#N  19
CO[C@H]1C[C@@]1(C)C#N  33

c1noc2c[siH]ncc12  0
N#Cc1cnoc1C=[SiH2]  34
C1=N[SiH2]C=c2oncc2=1  35

C=C([O-])C(O)C=O  0
CC(=O)O/C=C/[O-]  3
CC(=O)C([O-])C=O  8

CP(C)/C=C(\[O-])CO  0
C=C([O-])COP(C)C  10
CP(C)CC(=O)C[O-]  17
CP(C)C/C([O-])=C\O  20
[CH2-]P(C)CC(=O)CO  25

C=C([O-])C(O)N(C)C  0
CC(=O)C([O-])N(C)C  6
CN(C)C(C)([O-])C=O  9
C/N=C/C(C)([O-])OC  14
C/C([O-])=C(\O)N(C)C  16

CC(=N)/C=N/N  0
C=C(N)/C=N/N  2
C=C(N)CN=N  12
NC1=CN(N)C1  32
N=C1CC1NN  40

CC1CCCCN1  0
C[C@H]1CCN[C@H]1C  5
C[C@@H]1[C@@H](C)N[C@H]1C  19
C=CC(C)NCC  22
CCN1[C@H](C)[C@H]1C  29